Isomers, calculated energies in kcal/mol (electronic energies, gas phase; best shapes found)

| isomer | energy |
|---|---|
| S=C=C=C[C@@]12CNC[C@@H]1S2 | 0.0 |
| S=C=C=C=C1CNCC1S | 8.8 ± 0.7 |
| CNCC(=C=C=C=S)C=S | 20.0 ± 0.7 |
| [S+]#CC#C[C@@H]1CNC[C@H]1[S-] | 43.6 ± 2.1 |

| isomer | energy |
|---|---|
| C=C(C(C)=N)C(=O)S | 0.0 |
| C=C(C(C)=N)C(O)=S | 3.1 ± 0.6 |
| CC(=N)C1(C)SC1=O | 3.7 ± 0.6 |

| isomer | energy |
|---|---|
| CC1=C[C@H](C)O[C@@H]1O[SiH3] | 0.0 |
| CC/C(O[SiH3])=C(/C)C=O | 3.4 ± 0.6 |
| CC1=CO[C@@H](C)[C@H]1O[SiH3] | 6.0 ± 0.6 |
| C/C=C(\O[SiH3])C(C)C=O | 7.3 ± 0.6 |
| C=C[C@@H](O[SiH3])[C@H](C)C=O | 13.4 ± 0.6 |
| C=CC(O[SiH3])/C(C)=C\O | 18.6 ± 0.6 |
| CC1=C[OH+]C(C)[C-]1O[SiH3] | 86.0 ± 0.6 |

| isomer | energy |
|---|---|
| NCNC(=O)CCl | 0.0 |
| N=C(CCl)OCN | 13.4 ± 0.5 |
| N=C(Cl)COCN | 27.2 ± 0.5 |
| NCO/C(N)=C\Cl | 30.1 ± 0.5 |

| isomer | energy |
|---|---|
| CC/C(N)=C(/C#N)C1CNO1 | 0.0 |
| CCC(=N)C(=C=N)C1CNO1 | 27.5 ± 0.8 |
| CCC(=[NH2+])/C(C#N)=C\CN[O-] | 27.6 ± 2.1 |

| isomer | energy |
|---|---|
| CCC(=O)NC | 0.0 |
| C/N=C/C(C)O | 23.9 ± 0.4 |
| CNC(C)C=O | 24.6 ± 0.4 |
| CCO/C=N/C | 24.8 ± 0.4 |
| C=CC(O)NC | 32.3 ± 0.4 |
| CN[C@@H]1O[C@H]1C | 39.4 ± 0.4 |

| isomer | energy |
|---|---|
| CC[C@]1(C)C=C[C@@H](C)S1 | 0.0 |
| CC[C@@]1(C)S[C@H]2C[C@@H]1C2 | 12.8 ± 0.6 |
| CC[C@@](C)(S)[C@@H]1C=CC1 | 29.3 ± 0.6 |
| CC[C@@](C)(S)[C@H]1C=CC1 | 29.6 ± 0.6 |
| CC[C@@]1(C)S[C]C[C@@H]1C | 42.5 ± 0.6 |

| isomer | energy |
|---|---|
| S=C1CNC=C(Cl)O1 | 0.0 |
| SC1=CNC=C(Cl)O1 | 8.3 ± 0.6 |
| C=C1OC(Cl)(C=N)S1 | 14.8 ± 0.6 |
| SC12CN1C=C(Cl)O2 | 24.3 ± 0.6 |

| isomer | energy |
|---|---|
| O=C/C=C1/NC(O)CO1 | 0.0 |
| N=C1C=COC(O)CO1 | 7.5 ± 0.6 |
| N=C(CC=O)OCC=O | 8.3 ± 0.6 |
| N=C(CC=O)O/C=C\O | 11.4 ± 0.6 |
| N=C1CC(O)OC=CO1 | 12.6 ± 0.7 |
| N=C(CC=O)O/C=C/O | 17.9 ± 0.6 |

| isomer | energy |
|---|---|
| CSCC(=N)NCCO | 0.0 |
| CSCC(=N)OCCN | 6.1 ± 0.6 |
| CS/C=C(/N)OCCN | 19.1 ± 0.6 |